Lowest calculated barriers found (gas phase, no zero-point energy; products apart; closed-shell steps only)

From C[C@@H](CO)C[C@H](C)Cl

| product | barrier (kJ/mol) | reaction energy (kJ/mol) |
|---|---|---|
| C/C=C/C(C)CO.Cl | 209 ± 2 | +76 ± 2 |
| C=C(C)CC(C)Cl.O | 310 ± 2 | +42 ± 2 |
| C=O.CCCC(C)Cl | 393 ± 2 | +80 ± 2 |


From B[C@@H](OC)[C@H](N)CC(C)C

| product | barrier (kJ/mol) | reaction energy (kJ/mol) |
|---|---|---|
| B[C@@H](O)[C@H](N)C[C@H](C)CC | 442 ± 9 | -51 ± 3 |


From CN(CS)CN=O

| product | barrier (kJ/mol) | reaction energy (kJ/mol) |
|---|---|---|
| C[NH+](C[S-])CN=O | 132 ± 2 | +81 ± 2 |
| CN(/C=N/O)CS | 238 ± 2 | -99 ± 2 |
| CN1CSN(O)C1 | 301 ± 9 | -57 ± 2 |


From CNCN(C)N

| product | barrier (kJ/mol) | reaction energy (kJ/mol) |
|---|---|---|
| C=NCNC.N | 316 ± 2 | -35 ± 2 |


From C[C@@H]1O[C@]2(C)CC[C@H]1S2

| product | barrier (kJ/mol) | reaction energy (kJ/mol) |
|---|---|---|
| C=C1CC[C@@H](S)[C@H](C)O1 | 240 ± 3 | +51 ± 3 |
| C=C1CC[C@H]([C@H](C)O)S1 | 279 ± 3 | +26 ± 3 |
| C=C[C@H]1CC[C@@](C)(O)S1 | 285 ± 3 | +29 ± 3 |
| CC1=CCCC(C)(S)O1 | 287 ± 9 | +23 ± 3 |
| C[C@H]1C=CC[C@](C)(S)O1 | 296 ± 9 | +45 ± 3 |


From C=C(N)CC1=NOC(F)N1

| product | barrier (kJ/mol) | reaction energy (kJ/mol) |
|---|---|---|
| C=C(N)Cc1ncon1.F | 149 ± 3 | -5 ± 3 |
| CC(=N)CC1=NC(F)ON1 | 163 ± 3 | +15 ± 3 |
| N=C1CC2(C1)NOC(F)N2 | 263 ± 3 | +104 ± 3 |
| C=C(N)CC1=N[OH+]C(F)[N-]1 | 316 ± 3 | +189 ± 3 |
| C=C(N)CC(=N/O)/N=C/F | 317 ± 3 | +86 ± 3 |
| NC1=C[C@@]2(C1)NO[C@@H](F)N2 | 434 ± 3 | +108 ± 3 |
| C=C(N)C/C(N=O)=N/CF | 468 ± 3 | +194 ± 3 |